Easiest reactions found, calculated (gas phase, no zero-point energy; products apart; closed-shell steps only; from a machine-learned potential)

Reactions of CCN(N)C/C=C\NC
→ CCN(N)CC/C=N/C: barrier 2.26 ± 0.03 eV; ΔE -0.03 ± 0.03 eV
→ C=CCNC.CCN=N: barrier 2.36 ± 0.03 eV; ΔE 0.89 ± 0.03 eV
→ CCN(N)/C=C\[CH-][NH2+]C: barrier 3.16 ± 0.03 eV; ΔE 2.07 ± 0.03 eV

* * *

Reactions of C=C(C#CC)C(=O)C#CC
→ C=C=C=C(O)C(=C)C#CC: barrier 2.60 ± 0.02 eV; ΔE 0.71 ± 0.02 eV  ([1,5] hydrogen shift)
→ CC#CC12CC1=C=C(C)O2: barrier 3.04 ± 0.02 eV; ΔE 3.00 ± 0.02 eV

* * *

Reactions of C=NC1(S)CS1
→ SC1=NCSC1: barrier 0.99 ± 0.02 eV; ΔE -1.08 ± 0.02 eV  ([1,3] shift of a group)
→ C=NC(=S)CS: barrier 1.11 ± 0.02 eV; ΔE -0.30 ± 0.02 eV
→ C=[NH+]C1([S-])CS1: barrier 1.46 ± 0.02 eV; ΔE 1.02 ± 0.02 eV  ([1,3] hydrogen shift)
→ C=NC(=[SH+])C[S-]: barrier 1.54 ± 0.09 eV; ΔE 1.50 ± 0.02 eV  (ring opening)
→ SC1=NCCS1: barrier 1.97 ± 0.02 eV; ΔE -1.17 ± 0.02 eV  ([1,3] shift of a group)
→ C/N=C(/S)C=S: barrier 1.98 ± 0.09 eV; ΔE -0.04 ± 0.02 eV